Easiest calculated reactions found for O=C1C=CC(=O)C(Cl)=C1, by partner (gas phase, electronic energies; relative to separate molecules; from a machine-learned potential, ±4 kJ/mol)

barrier and reaction energy in kJ/mol
acetic acid → CC(=O)OC1(O)C=CC(=O)C=C1Cl   51   -17
phenol → O=C1C=CC(=O)[C@]2(Cl)[C@H]3C=C[C@H](C=C3O)[C@H]12   129   16
hydrogen chloride → O=C1C=CC(O)(Cl)C(Cl)=C1   112   -22
vinyl alcohol → O=CCC1(O)C=CC(=O)C=C1Cl   62   -83
dimethylborane → CB(C)C1(Cl)CC(=O)C=CC1=O   47   -133
methylamine → CNC1(O)C=CC(=O)C=C1Cl   112   -44
ozone → O=C1C(Cl)=CC(=O)[C@H]2OOO[C@@H]12   25   -175
pyridine → O=C1C=C(Cl)C(=O)[C@H]2[C@@H]1[C@H]1C=C[C@@H]2N=C1   100   -7
1-methoxybutadiene → CO[C@H]1C=CC[C@H]2C(=O)C=CC(=O)[C@]21Cl   81   -154
silane → O=C1C=CC(O[SiH3])C(Cl)=C1   163   -155
cyclopentadiene → O=C1C(Cl)=CC(=O)[C@@H]2[C@H]1[C@H]1C=C[C@@H]2C1   49   -104
pyrrole → O=C1C(Cl)=CC(=O)[C@@H]2[C@H]1[C@@H]1C=C[C@H]2N1   75   -2
ammonia → NC1(O)C=CC(=O)C=C1Cl   139   -27
hydrazine → NNC1(O)C=CC(=O)C(Cl)=C1   133   -40